Calculated reaction energies (gas phase, electronic energies; reactants and products apart; closed-shell steps only; machine-learned potential, ±0.6 kcal/mol)

Start: COCC(=C=S)C#CN

| product | reaction energy (kcal/mol) | kind |
|---|---|---|
| COCC1=C(S)C1=C=N | 29.3 |  |
| NC=C=C1COCC1=S | -25.5 |  |
| COCC12C(=S)C1=C2N | 20.3 |  |
| N/C=C1\COCC1=C=S | -35.0 |  |
| CO/C=C1/C(=S)/C1=C\N | -1.5 |  |

Start: C=C1NC1(F)F.C[SiH2]C(O)=S

| product | reaction energy (kcal/mol) | kind |
|---|---|---|
| C[SiH2]C(O)(S)CC1=NC1(F)F | -16.3 | addition |

Start: COC1(C)CSCN1O

| product | reaction energy (kcal/mol) | kind |
|---|---|---|
| COC1(C)CSC=N1.O | -31.3 | loss of water |
| COC1(C)CSN1CO | -5.5 |  |
| C=C1CSCN1O.CO | 21.9 | loss of methanol |
| COC(C)(CSC)N=O | 20.6 |  |

Start: NC(N)(O)C1CP1

| product | reaction energy (kcal/mol) | kind |
|---|---|---|
| N.NC(=O)C1CP1 | -5.8 | loss of ammonia |
| N=C(N)C1CP1.O | 6.8 | loss of water |
| NC(N)=CCPO | -13.0 |  |
| NC1(O)[CH-]CP[NH2+]1 | 46.4 | [1,3] shift of a group |
| N.N=C(O)C1CP1 | 7.1 | loss of ammonia |
| C1CP1.NC(N)=O | -6.3 |  |
| NC([NH3+])(O)[C-]1CP1 | 60.2 | [1,3] hydrogen shift |